CS(=O)/C=C\C#N with 8 partners: lowest calculated barriers found (gas phase, no zero-point energy; relative to separate molecules; closed-shell steps only; ±0.7 kcal/mol)

| partner | products | barrier (kcal/mol) | reaction energy (kcal/mol) |
|---|---|---|---|
| phosphine | C[S+](O)[CH-]C(P)C#N | 38 | -1 |
| N,N-dimethylvinylamine | CN(C)CCO[S+](C)/[C-]=C\C#N | 72 | 22 |
| water | C[S+](O)[CH-]C(O)C#N | 29 | 12 |
| ozone | CS(=O)C1OOOC1C#N | 7 | -49 |
| hydrogen fluoride | C[S+](O)[CH-]C(F)C#N | 23 | 12 |
| isoprene | CC1=CCC(C#N)C(S(C)=O)C1 | 18 | -48 |
| silane | C[S+]([CH-]CC#N)O[SiH3] | 35 | -31 |
| hydrazoic acid | CS(=O)C1NN=NC1C#N | 18 | -24 |